[R]C#C with 1-methoxybutadiene ([4+2] cycloaddition): computed barriers for 5 substituents R (gas phase, no zero-point energy; relative to separate molecules; lowest routes found; machine-learned potential, ±0.03 eV)

R = amino: C#CN.C=C/C=C/OC → COC1C=CCC=C1N

barrier relative to R = H, reaction energy (eV)
R = hydroxy, +0.01, -2.88
R = cyano, -0.32, -2.55
R = H, 0.00, -2.41
R = bromo, -0.09, -2.69
R = amino, -0.07, -2.67
(R = H: 1.08 eV)